Isomers, calculated energies in kcal/mol (gas phase, electronic energies; best shapes found; from a machine-learned potential, ±0.5 kcal/mol)

| isomer | energy |
|---|---|
| COC(=O)COC(=O)/C=C(/C)O | 0 |
| COC(=O)COC(=O)CC(C)=O | 2 |
| COC(=O)C(OC(C)=O)C(C)=O | 2 |
| COC(=O)COC(=O)/C=C(\C)O | 8 |
| C=C(O)CC(=O)OCC(=O)OC | 13 |
| CO/C(O)=C\OC(=O)CC(C)=O | 34 |